Isomers by computed energy, kcal/mol (gas phase, no zero-point energy; best shapes found; machine-learned potential)

| isomer | energy |
|---|---|
| CC(=O)C=C=C(O)CS | 0 |
| CC(O)=C=CC1(O)CS1 | 10 ± 1 |
| C=C(O)C#CC(C)(O)S | 14 ± 1 |
| CC(O)=C=C=C(O)CS | 18 ± 1 |
| CC(=[OH+])C#CC(O)C[S-] | 57 ± 2 |

| isomer | energy |
|---|---|
| CC(C)(C)CC1(O)CC=NN1 | 0 |
| CC(C)(C)CN1N=CCC1O | 4 ± 1 |
| CC(C)(C)[C@@H]1NN=CC[C@H]1O | 5 ± 1 |
| CC(C)(C)CC(O)CC=[N+]=[N-] | 20 ± 1 |
| CC(C)(C)CC(O)/C=C/N=N | 25 ± 1 |
| C#[N+][N-]CC(O)CC(C)(C)C | 48 ± 1 |